Isomers by computed energy, kcal/mol (gas phase, electronic energies; best shapes found; ±0.6 kcal/mol)

CC(C)(C)C#[N+]CF  0.0
CC(C)(C)[N+]#CCF  1.6
CC(C)(C)[N+]1=C(F)C1  32.6

C/N=C(\CO)C(N)=S  0.0
C/N=C(/CO)C(N)=S  3.2
CNC1(C(N)=S)CO1  14.8
CN1[C@](N)(S)[C@]12CO2  57.2
CN1[C@]([NH3+])([S-])[C@]12CO2  70.6